Calculated relative energies of isomers, kcal/mol (gas phase, electronic energies; best shapes found; ±0.6 kcal/mol)

CN(O)C(Cl)=C=NC(N)=O  0.0
C/N=C(Cl)/C(O)=N/C1NO1  5.7
CN(O)C(Cl)=C=NC1NO1  72.0

CSC1=[NH+]C=CC1C(C)=O  0.0
CC(=O)[S+](C)c1ccc[nH]1  7.1
C=C(O)C1C=C[NH+]=C1SC  7.5
CSC1=NC=CC1C(C)=[OH+]  25.2

COC(=O)C(C)(C)N  0.0
COC(=O)CC(C)N  0.4
COC(C)(O)C(C)=N  16.9
C=C(N)C(C)(O)OC  22.7
CO[C@]1(O)C[C@]1(C)N  38.5

CCC(=O)NC(C)SS  0.0
CCC(=O)SSC(C)N  5.2
CC[C@]1(O)N[C@H](C)SS1  9.4
CC[C@]1(O)N[C@@H](C)SS1  10.8
CCC(=O)CC(N)SS  12.4
C/C=C(\O)SSC(C)N  22.6
CCC(=O)S[NH2+]C(C)[S-]  47.2